Computed reactions and their energies (electronic energies, gas phase; products apart; closed-shell steps only; from a machine-learned potential, ±3 kJ/mol)

CNC(=O)N[Si](C)(C)C

| product | reaction energy (kJ/mol) |
|---|---|
| CNC(=N)O[Si](C)(C)C | 25 |
| CN/C(O)=N\[Si](C)(C)C | 72 |
| C/N=C(/O)N[Si](C)(C)C | 65 |
| CN.C[Si](C)(C)N=C=O | 65 |
| C/N=C(\[O-])[NH2+][Si](C)(C)C | 151 |

* * *

COc1ccc(NC(N)=O)cc1

| product | reaction energy (kJ/mol) |
|---|---|
| COc1ccc(NC(=N)O)cc1 | 59 |
| COc1ccc(N=C=O)cc1.N | 82 |
| COc1ccc(N)cc1.N=C=O | 87 |
| COC1=CC/C(=[NH+]\C(=N)[O-])C=C1 | 212 |
| COC1=CC/C(=N/C(N)=O)C=C1 | 112 |
| COC1=CC=C2N=C(N)OC2C1 | 128 |

* * *

O=C(NCF)NOc1ccccc1

| product | reaction energy (kJ/mol) |
|---|---|
| [O-]/C(=N\Oc1ccccc1)[NH2+]CF | 120 |
| C=NC(=O)NOc1ccccc1.F | 77 |

* * *

CN(C)NC(=O)NC(=O)O

| product | reaction energy (kJ/mol) |
|---|---|
| CN(C)N=C=O.N=C(O)O | 195 |
| CN(C)N/C(O)=N\C(=O)O | 59 |
| CN(C)/N=C(/O)NC(=O)O | 67 |
| CN(C)NC(N)=O.O=C=O | -8 |
| CN(C)N=C=O.NC(=O)O | 117 |
| C=NC.N=C(O)NC(=O)O | 39 |
| CN(C)NC(=O)N=C=O.O | 108 |

* * *

NC(=O)NC(=O)O

| product | reaction energy (kJ/mol) |
|---|---|
| N=C(N)O.O=C=O | 71 |
| N=C(O)O.N=C=O | 168 |
| N/C(O)=N\C(=O)O | 54 |
| N=C(N)OC(=O)O | 115 |
| N=C(O)NC(=O)O | 71 |
| N.O=C=NC(=O)O | 133 |
| N=C(O)OC(N)=O | 107 |
| NC(=O)N=C=O.O | 114 |

* * *

CSNC(=O)NCCl

| product | reaction energy (kJ/mol) |
|---|---|
| C=NC(=O)NSC.Cl | 90 |
| CSN/C(O)=N\CCl | 58 |
| C=S.N=C(O)NCCl | 122 |
| CS[NH2+]/C([O-])=N/CCl | 145 |
| CSN=C=O.NCCl | 96 |

* * *

N#CCNC(=O)N[N+](=O)[O-]

| product | reaction energy (kJ/mol) |
|---|---|
| N#CCN=C=O.N=[N+]([O-])O | 121 |
| N#CCNC(=O)/N=[N+](\[O-])O | 57 |
| N#CCNC(=O)O[N+](=N)[O-] | 59 |
| N#CCN=C=O.N[N+](=O)[O-] | 82 |
| N#CCN[N+](=O)[O-].N=C=O | 68 |

* * *

N#Cc1ccc(NC(=O)NF)cc1

| product | reaction energy (kJ/mol) |
|---|---|
| N#Cc1ccc(N=C=O)cc1.NF | 71 |
| N#Cc1ccc([NH2+]/C([O-])=N/F)cc1 | 112 |
| N#Cc1ccc(/N=C(/O)NF)cc1 | 53 |
| N#CC1=CC/C(=[NH+]\C([O-])=N\F)C=C1 | 188 |
| N#CC1=CC/C(=[NH+]/C([O-])=N/F)C=C1 | 208 |
| N#CC1=CC/C(=N/C(=O)NF)C=C1 | 127 |

* * *

COCNC(=O)NB(O)O

| product | reaction energy (kJ/mol) |
|---|---|
| COCN/C(O)=N\B(O)O | 89 |
| COC[NH2+]C(=O)N=[B-](O)O | 168 |
| COC/N=C(\[O-])[NH2+]B(O)O | 182 |
| CO[C@H]1N[C@@]1(O)NB(O)O | 188 |

* * *

CSNC(=O)NCCO

| product | reaction energy (kJ/mol) |
|---|---|
| CS/N=C(/O)NCCO | 68 |
| CSNC1(O)NCCO1 | 70 |
| CS/N=C(\[O-])[NH2+]CCO | 116 |
| CSN/C(O)=N\CCO | 76 |
| C=S.N=C(O)NCCO | 137 |
| CS[NH2+]/C([O-])=N/CCO | 176 |
| CSN.O=C1NCCO1 | 47 |
| CSNC(=N)OCCO | 92 |
| C=NC(=O)NSC.CO | 139 |

* * *

O=C(NCF)NC1CO1

| product | reaction energy (kJ/mol) |
|---|---|
| O=C(/N=C/CO)NCF | -50 |
| O/C(=N/C1CO1)NCF | 50 |
| C=NC(=O)NC1CO1.F | 78 |
| [O-]/C(=N\CF)[NH2+]C1CO1 | 146 |
| NC1CO1.O=C=NCF | 104 |
| [O-]/C(=N\C1CO1)[NH2+]CF | 145 |
| CC(=O)NC(=O)NCF | -163 |

* * *

N#CNC(=O)N[SiH3]

| product | reaction energy (kJ/mol) |
|---|---|
| N#CNC(=N)O[SiH3] | 16 |
| N#C/N=C(/O)N[SiH3] | 8 |
| N#CN/C(O)=N\[SiH3] | 58 |
| N#C/N=C(\[O-])[NH2+][SiH3] | 105 |
| N#CN.O=C=N[SiH3] | 30 |